Easiest reactions found, calculated (electronic energies, gas phase; reactants and products apart; machine-learned potential, ±0.8 kcal/mol)

reaction, barrier, reaction energy (kcal/mol)
C1CC2NC2=N1.N#C/N=C\CCl>>N=C=N[C@@H](CCl)N1C2=NCC[C@H]21  22.9  -22.0
C[Si](C)(C)CC(=O)OCB(O)O>>C[Si](C)(C)CC1(O)OCB(O)O1  49.3  +15.1
C[Si](C)(C)CC(=O)OCB(O)O>>COC(=O)C[Si](C)(C)C.O=BO  69.7  +26.4
C[Si](C)(C)CC(=O)OCB(O)O>>C[Si](C)(C)/C=C(\O)OCB(O)O  69.8  +26.6
C[Si](C)(C)CC(=O)OCB(O)O>>C[Si](C)(C)C.O=C1OCB(O)O1  94.9  +13.7
C[Si](C)(C)CC(=O)OCB(O)O>>C.C=[Si](C)CC(=O)OCB(O)O  99.0  +57.1